Calculated reactions, lowest barriers found (electronic energies, gas phase; relative to the pair in contact; products in contact; from a machine-learned potential)

Start: C=[N+]([O-])[O-].CC(C)(C)CC=N

| product | barrier (kcal/mol) | reaction energy (kcal/mol) |
|---|---|---|
| CC(C)(C)C/C=[NH+]\CN([O-])[O-] | 35 ± 1 | +33 ± 1 |
| C[C-](C)C.N=CCC[N+](=O)[O-] | 85 ± 2 | +57 ± 2 |

Start: C=[N+]([O-])[O-].OOCc1cccs1

| product | barrier (kcal/mol) | reaction energy (kcal/mol) |
|---|---|---|
| O=[N+]([O-])C[O-].OCc1cccs1 | 14 ± 1 | -74 ± 1 |

Start: C=[N+]([O-])[O-].CC(=O)OCC(=O)F

| product | barrier (kcal/mol) | reaction energy (kcal/mol) |
|---|---|---|
| CC(=O)OCC([O-])(F)C[N+](=O)[O-] | 6 ± 1 | -12 ± 1 |
| C=C([O-])OCC(=O)F.C[N+](=O)[O-] | 20 ± 1 | +8 ± 1 |